Calculated reactions, lowest barriers found (gas phase, no zero-point energy; reactants and products apart; machine-learned potential)

reaction, barrier, reaction energy (kcal/mol)
CC=C=C(N)SCC >> C/C=C\C(N)=S.C=C  37.8 ± 0.6  -2.9 ± 0.6
CC=C=C(N)SCC >> CC=S.CCC#CN  45.3 ± 0.6  26.2 ± 0.6
CC=C=C(N)SCC >> C/C=C\C(=N)SCC  49.2 ± 0.6  -20.1 ± 0.6
CC=C=C(N)SCC >> CC=C=C=N.CCS  63.9 ± 2.1  27.9 ± 0.6
CC=C=C(N)SCC >> CC=C=C([NH-])[SH+]CC  64.5 ± 0.6  57.4 ± 0.6
CC=C=C(N)SCC >> C.C#CC(=N)SCC  80.6 ± 0.6  15.7 ± 0.6
CO[C@H]1CO[C@@H](N)B1C >> COC1COC=[NH+][BH-]1C  44.0 ± 0.7  -17.3 ± 0.6
CO[C@H]1CO[C@@H](N)B1C >> COC(CO)B(C)C=N  54.4 ± 0.6  7.4 ± 0.6
CC(F)/C=C\N.OC1COCS1 >> C[C@H](F)C[C@@H](N)O[C@H]1COCS1  34.4 ± 0.9  -15.5 ± 0.8
COC(N)(N)SCN >> CO.N=C(N)SCN  41.5 ± 0.6  5.7 ± 0.6
COC(N)(N)SCN >> C=N.COC(N)(N)S  47.2 ± 0.6  22.3 ± 0.6
COC(N)(N)SCN >> COC(=N)SCN.N  54.8 ± 0.6  5.0 ± 0.6
N#Cc1ccnc(O)c1 >> N#Cc1cc[nH]c(=O)c1  38.7 ± 0.6  1.0 ± 0.6
N#Cc1ccnc(O)c1 >> N#CC1=CC=NC(=O)C1  75.4 ± 0.6  24.8 ± 0.6
S=C/C=C1/NO1.SC1NC=CO1 >> S[C@H]1N[C@@H]2[C@H](O1)SC=C[C@]21NO1  13.7 ± 0.9  -49.2 ± 0.8